Loss of hydrogen cyanide, calculated (gas phase, no zero-point energy; products apart; closed-shell steps only; from a machine-learned potential, ±0.6 kcal/mol)

reaction energy in kcal/mol
CC(S)CCC=N>>C#N.CCC(C)S  8.2
CC(S)(Cl)C=N>>C#N.C[C-]([SH2+])Cl  75.3
C=C/C(C=N)=C(/C)F>>C#N.C=C/C=C(/C)F  8.6
N#CC1(C=N)CCCC1>>C#N.N#CC1CCCC1  8.4
C=CC([SiH3])N=C>>C#N.C/C=C/[SiH3]  -2.9
C=NCC(=S)OC>>C#N.C=C(S)OC  15.1
N=C/C(=C/Br)OCF>>C#N.FCO/C=C\Br  8.6
C=NOC(CCO)NC>>C#N.CNC(O)CCO  -26.8
N#CC1(C=N)CCCC1>>C#N.N=C=C1CCCC1  34.9
CC(C)(C=S)OC=N>>C#N.CC(C)(O)C=S  8.8